Lowest calculated barriers found (gas phase, no zero-point energy; products apart; from a machine-learned potential)

Start: C=C=CC(C)(O)/C=C/CC
→ C#CC.CC/C=C/C(C)=O: barrier 45.3 ± 0.4 kcal/mol, reaction energy 6.9 ± 0.4 kcal/mol
→ C#C[C@@H]1[C@H](CCC)[C@@]1(C)O: barrier 45.5 ± 0.4 kcal/mol, reaction energy 6.6 ± 0.4 kcal/mol
→ C=C=C=C(C)/C=C/CC.O: barrier 68.2 ± 0.4 kcal/mol, reaction energy 14.7 ± 0.4 kcal/mol  (loss of water)
→ C=C1[C@@H](O)C(C)=C[C@H]1CC: barrier 75.9 ± 2.0 kcal/mol, reaction energy -30.5 ± 0.4 kcal/mol
→ C.C=C=CC(=O)/C=C/CC: barrier 91.0 ± 0.4 kcal/mol, reaction energy 3.0 ± 0.4 kcal/mol  (loss of methane)

Start: CN(CF)C(=O)N(C)N(C)S
→ CN(CF)C(=O)[NH+](C)N(C)[S-]: barrier 41.6 ± 0.8 kcal/mol, reaction energy 29.4 ± 0.8 kcal/mol  ([1,3] hydrogen shift)
→ CN1SC(=O)N1C.CNCF: barrier 44.6 ± 0.8 kcal/mol, reaction energy 17.7 ± 0.8 kcal/mol
→ C/N=C(\O)N(C)CF.C=NS: barrier 53.5 ± 0.8 kcal/mol, reaction energy 9.0 ± 0.8 kcal/mol

Start: C=C(Cl)CC(C)CN
→ C=C1CC(C)CN1.Cl: barrier 39.2 ± 0.6 kcal/mol, reaction energy 0.7 ± 0.6 kcal/mol  (loss of hydrogen chloride)
→ C=C(C)Cl.C=CCN: barrier 60.2 ± 0.6 kcal/mol, reaction energy 24.7 ± 0.6 kcal/mol
→ C=C=CC(C)CN.Cl: barrier 70.3 ± 0.6 kcal/mol, reaction energy 30.6 ± 0.6 kcal/mol  (loss of hydrogen chloride)
→ C#CCC(C)CN.Cl: barrier 70.8 ± 0.6 kcal/mol, reaction energy 30.4 ± 0.6 kcal/mol  (loss of hydrogen chloride)
→ C=C(C)CC(=C)Cl.N: barrier 72.3 ± 0.6 kcal/mol, reaction energy 12.6 ± 0.6 kcal/mol  (loss of ammonia)
→ C=CCC(=C)Cl.[CH2-][NH3+]: barrier 89.0 ± 0.6 kcal/mol, reaction energy 91.4 ± 0.6 kcal/mol
→ C=C(Cl)CCC.C=N: barrier 107.4 ± 0.6 kcal/mol, reaction energy 22.1 ± 0.6 kcal/mol
→ NC[C@@H]1CC[C@@H](Cl)C1: barrier 110.8 ± 0.6 kcal/mol, reaction energy -15.5 ± 0.6 kcal/mol